Calculated reaction energies (gas phase, electronic energies; reactants and products apart; closed-shell steps only; from a machine-learned potential)

product, reaction energy (kJ/mol)

BrC1B2CN21
BrB1C=NC1	-221 ± 2
C=NB=CBr	-158 ± 2
BrC1BC=N1	-91 ± 1

* * *

CSN/C(O)=C\C(N)=S
CS/N=C(O)/C=C(\[NH3+])[S-]	114 ± 3
CSN/C(O)=C\C(=N)S	53 ± 3
C=S.N=C(O)CC(N)=S	81 ± 3
CSNC(=O)CC(N)=S	-41 ± 3

* * *

C/C=N/SC#CC(=N)CO
CC#N.N=C(C=C=S)CO	-77 ± 3

* * *

C/N=C\N(C)[Si](C)(C)N
C.CN1C=NC[Si]1(C)N	-2 ± 3
C.C=N/C=N/[Si](C)(C)N	46 ± 3

* * *

CO/C(=N/O)C(C)CCN
C=CC(C)/C(=N\O)OC.N	64 ± 3
COC1=N[C@@H](N)C[C@@H]1C.O	-156 ± 3
C/C=C(/N=O)OC.CCN	174 ± 3
C/C=C(\N=O)OC.CCN	177 ± 3
C.CO/C(=C/CCN)N=O	165 ± 3
CO[C@@H](N=O)[C@@H](C)CCN	92 ± 3

* * *

C[N+](=O)C=S(C)(=O)[O-]
[CH]N(C)OS(C)(=O)=O	145 ± 2
C[N+](O)=C=S(C)(=O)[O-]	80 ± 2
CN(O)C1CS1(=O)=O	88 ± 2
C=[N+](O)C=S(C)(=O)[O-]	85 ± 2
C[N+](=O)C#S(C)([O-])O	231 ± 2
C=S([O-])(O)=C[N+](C)=O	197 ± 2
CON(C)C=S(=O)=O	106 ± 2

* * *

C=C=C=CSS.ON1CCC1=S
ON1CC[C@@]12CC#C[C@H](SS)S2	0 ± 4
C=C=C(CSS)SC1=CCN1O	-48 ± 4
ON1CC=C1SCC=C=CSS	-44 ± 4
C=C(O)/C(=C\SS)SC1=NCC1	-310 ± 4

* * *

C[C@@H]1C=C(O)C[Si@@H]1C
C[C@@H]1CC(=O)C[Si@@H]1C	-36 ± 2
CC(C=C=O)[SiH](C)C	42 ± 2